[R]C1=CC(=O)NC1=O with diazomethane ([3+2] cycloaddition): calculated barriers against R (gas phase, no zero-point energy; relative to separate molecules; lowest routes found; machine-learned potential, ±0.8 kcal/mol)

R = bromo: C=[N+]=[N-].O=C1C=C(Br)C(=O)N1 → O=C1NC(=O)[C@]2(Br)CN=N[C@H]12

R,barrier / kcal/mol,reaction energy / kcal/mol
H,7,-36
bromo,9,-34
chloro,10,-33
2-hydroxyethyl,12,-35
dimethylamino,18,-24